Isomers by computed energy, kcal/mol (gas phase, no zero-point energy; best shapes found; ±0.7 kcal/mol)

CO[C@@H]1C[C@@](C)(N)C(=O)O1  0.0
COC(=O)C(C)(N)CC=O  3.8
COC(=O)CC(C)(N)C=O  4.9
CO[C@@H]1C[C@@]2(C)N[C@@]2(O)O1  35.8

CC1=C(C=O)[C@@H]2C[C@H]1N2  0.0
CC(=C=C=O)C1CCN1  11.6
C=C(C#CO)C1CCN1  31.0

CC1(N)CCC=C1F  0.0
C[C@@]12CCC[C@]1(F)N2  7.2
CC(=N)CC/C=C/F  13.0

N[C@](Cl)(N=O)[C@@H]1CC(=S)S1  0.0
N[C@]1(Cl)C(=S)S[C@H]1CN=O  1.7
N[C@]1(Cl)C(=S)C[C@@H]1SN=O  10.4
N[C@@]1(Cl)[C@@H]2C[C@@]1(SN=O)S2  31.2

NC1=NC[C@@H]2SC=C[C@H]2C1  0.0
N=C1C[C@@H]2C=CS[C@H]2CN1  2.0
C[C@@H]1C=CS[C@H]1CN=C=N  16.2
NC1=NC[C@H]2[C@H](C=S)[C@H]2C1  19.4